[1,3] hydrogen shift, calculated reaction energy and barrier (electronic energies, gas phase; closed-shell steps only)

(reaction energy, barrier; eV)
- CC(=O)C([O-])CCl → CC(=O)C(O)[CH-]Cl: 1.02 ± 0.02, 1.58 ± 0.02
- CC1SCC(=O)N1C → CC1SC=C(O)N1C: 1.19 ± 0.03, 3.12 ± 0.02
- C/C=C(\C)P(N)[SiH3] → C/C=C(\C)P([NH3+])[SiH2-]: 1.71 ± 0.02, 2.19 ± 0.02
- CC1(Cl)CN=C1O → CC1(Cl)CNC1=O: -0.66 ± 0.02, 2.13 ± 0.02
- CSC1NC(C)=CC1=O → CSc1[nH]c(C)cc1O: -0.07 ± 0.03, 2.92 ± 0.03
- C/C(N)=C/CC(C)B[SiH3] → C=C([NH3+])[CH-]CC(C)B[SiH3]: 2.82 ± 0.03, 3.42 ± 0.03
- CC(=O)C([O-])C(N)=O → C/C(O)=C(\[O-])C(N)=O: -0.18 ± 0.02, 2.77 ± 0.03
- CC[C@H](C)[C@H](C)N=N → CCC(C)/C(C)=N\N: -0.27 ± 0.02, 3.01 ± 0.02
- CC(=N)CC(=N)O → C=C(N)CC(=N)O: 0.13 ± 0.02, 2.98 ± 0.02
- C=C1C(=O)COC1Br → C=C1C(O)=COC1Br: 0.46 ± 0.02, 3.49 ± 0.03
- Cl[C@H]1C=C2NC[C@H]1O2 → Cl[C@H]1CC2=NC[C@H]1O2: -0.67 ± 0.03, 2.19 ± 0.09
- C=CC(N)(Cl)CNN → C=CC([NH3+])(Cl)[CH-]NN: 3.37 ± 0.02, 3.41 ± 0.02
- COC(C)([O-])F → [CH2-]C(O)(F)OC: 1.92 ± 0.02, 2.40 ± 0.02
- CC(C(=O)C#CCl)C(Cl)Cl → C/C(=C(/O)C#CCl)C(Cl)Cl: 0.22 ± 0.03, 2.94 ± 0.03
- CC1(Cl)CNCC1=S → CC1(Cl)CNC=C1S: -0.11 ± 0.02, 2.65 ± 0.03